Computed reactant, transition state and product (gas phase, no zero-point energy; ±3 kJ/mol)

O=C1CCN1O → [O-][N+]1=C(O)CC1 ([1,4] hydrogen shift)

11
reactant, positions in Å
O -1.46 0.84 1.43
C -0.60 0.62 0.61
C -0.36 0.85 -0.89
C 0.68 -0.29 -0.77
N 0.54 -0.14 0.69
O 0.77 -1.13 1.63
H 0.03 1.82 -1.14
H -1.23 0.61 -1.50
H 0.31 -1.25 -1.13
H 1.69 -0.10 -1.12
H -0.10 -1.30 2.01

11
transition state, 116 kJ/mol above the reactant
O -1.24 0.42 1.60
C -0.46 0.51 0.60
C -0.34 0.80 -0.87
C 0.77 -0.31 -0.83
N 0.58 -0.29 0.64
O 0.57 -1.14 1.67
H -0.03 1.80 -1.15
H -1.22 0.50 -1.44
H 0.44 -1.25 -1.27
H 1.77 -0.05 -1.15
H -0.59 -0.47 2.03

11
product, 59 kJ/mol relative to the reactant
O -1.25 0.66 1.61
C -0.48 0.31 0.58
C -0.39 0.69 -0.86
C 0.78 -0.35 -0.88
N 0.49 -0.55 0.57
O 1.00 -1.31 1.46
H -0.09 1.71 -1.06
H -1.24 0.42 -1.47
H 0.60 -1.25 -1.46
H 1.77 0.06 -1.04
H -0.95 0.13 2.36

Bond lengths, start to saddle to product (Å; atoms in order): O6–H11 0.97, 1.39, 2.59; O1–H11 2.60, 1.18, 0.97


N#Cc1ccc(C2CCN=N2)cc1 → N#Cc1ccc(C2CC=[NH+][N-]2)cc1 ([1,2] hydrogen shift)

22
reactant, positions in Å
C -2.75 -1.19 0.38
N -3.01 -0.22 -0.70
N -2.29 0.79 -0.62
C -1.35 0.72 0.54
C -1.85 -0.47 1.38
C 0.06 0.57 0.03
C 0.34 -0.27 -1.05
C 1.65 -0.45 -1.48
C 2.69 0.22 -0.83
C 4.04 0.03 -1.28
N 5.13 -0.13 -1.64
C 2.42 1.06 0.24
C 1.11 1.23 0.66
H -3.71 -1.51 0.79
H -2.29 -2.06 -0.09
H -1.43 1.67 1.07
H -1.03 -1.09 1.73
H -2.42 -0.12 2.23
H -0.46 -0.77 -1.58
H 1.86 -1.09 -2.32
H 3.23 1.58 0.74
H 0.89 1.89 1.50

22
transition state, 279 kJ/mol above the reactant
C -2.84 -1.10 0.53
N -3.07 -0.30 -0.59
N -2.26 0.69 -0.75
C -1.36 0.73 0.45
C -1.83 -0.42 1.39
C 0.07 0.56 0.01
C 0.39 -0.30 -1.04
C 1.71 -0.50 -1.41
C 2.73 0.16 -0.72
C 4.10 -0.05 -1.10
N 5.21 -0.22 -1.40
C 2.42 1.02 0.32
C 1.10 1.22 0.68
H -3.63 -1.77 0.82
H -2.80 -1.41 -0.90
H -1.47 1.71 0.92
H -1.01 -1.07 1.69
H -2.30 -0.03 2.29
H -0.40 -0.78 -1.60
H 1.96 -1.16 -2.23
H 3.22 1.54 0.84
H 0.86 1.90 1.49

22
product, 87 kJ/mol relative to the reactant
C -2.64 -1.15 0.61
N -2.86 -0.53 -0.54
N -2.29 0.62 -0.81
C -1.38 0.81 0.34
C -1.84 -0.20 1.44
C 0.06 0.56 -0.05
C 0.39 -0.27 -1.12
C 1.71 -0.54 -1.42
C 2.73 0.03 -0.66
C 4.11 -0.24 -0.97
N 5.22 -0.46 -1.22
C 2.42 0.88 0.41
C 1.09 1.13 0.71
H -3.15 -2.06 0.87
H -3.47 -0.90 -1.25
H -1.46 1.84 0.69
H -0.99 -0.65 1.95
H -2.47 0.28 2.20
H -0.40 -0.69 -1.72
H 1.97 -1.19 -2.25
H 3.21 1.32 0.99
H 0.84 1.79 1.53

Changing bonds at start, saddle and product (Å; atoms numbered as listed): C1–H15 1.09, 1.47, 2.05; N2–H15 2.08, 1.18, 1.01